Loss of ketene: 10 computed examples (gas phase, no zero-point energy; products apart; closed-shell steps only; from a machine-learned potential)

reaction energy, barrier in kcal/mol
- CC(C)C(C)CC=O → C=C=O.CCC(C)C: 20.7 ± 0.3, 84.4 ± 0.3
- CC(=O)CCC(CC=O)OC(C)=O → C=C=O.CCC(CC=O)OC(C)=O: 30.6 ± 0.5, 94.9 ± 0.5
- CC(=O)C(CC=O)CCN → C=C=O.NCCCCC=O: 29.6 ± 0.7, 96.7 ± 0.7
- CC#CC(CC#N)CC=O → C=C=O.CC=C=CCC#N: 25.4 ± 0.7, 70.6 ± 0.7
- CC(=O)OCCCC=O → C=C=O.O=CCCCO: 40.0 ± 0.4, 78.8 ± 0.4
- CC(C#N)CC=O → C=C=O.CC=C=N: 48.4 ± 0.5, 88.7 ± 0.6
- CC(=O)CC(CC=O)CC(=O)O → C=C=O.CC(CC=O)CC(=O)O: 28.3 ± 0.5, 92.6 ± 0.5
- C=C(CCN)OC(C)=O → C=C=O.CC(=O)CCN: 21.4 ± 0.6, 61.4 ± 0.6
- O=CCC(CS)c1ccco1 → C=C=O.SC/C=C1\CC=CO1: 37.0 ± 0.8, 83.9 ± 0.8
- CC#CC(CC=O)CB(O)O → C=C=O.CC=C=CCB(O)O: 26.1 ± 0.8, 73.5 ± 0.8